Calculated reaction energies (gas phase, electronic energies; relative to separate molecules; machine-learned potential, ±2 kJ/mol)

reactant: C1=C[CH:4]=C[CH2:3]1.[CH2:1]=[NH:2]
product: C1=C[CH:4]([CH2:1][NH2:2])C=[CH:3]1
bonds: broken C3–H5; formed C1–C4, N2–H5
reaction energy: -92 kJ/mol

reactant: C1=[CH:3]C[CH:4]=C1.[CH2:1]=[NH:2]
product: C1=C[C@H:4]2C[C@@H:3]1[CH2:1][NH:2]2
bonds: formed C1–C3, N2–C4
reaction energy: -81 kJ/mol

reactant: C1[CH:3]=[CH:4][CH:5]=[CH:6]1.[CH2:1]=[NH:2]
product: C1[C@H:3]2[CH2:1][NH:2][C@@H:5]3[C@H:4]2[C@H:6]13
bonds: formed C1–C3, N2–C5, C4–C6
reaction energy: 4 kJ/mol

* * *

reactant: C1=C[CH:4]=C[CH2:3]1.CO[CH:1]=[NH:2]
product: CO[CH:1]([NH2:2])[CH:4]1C=C[CH:3]=C1
bonds: broken C3–H5; formed C1–C4, N2–H5
reaction energy: -43 kJ/mol

reactant: C1=C[CH:4]=C[CH2:3]1.CO[CH:1]=[NH:2]
product: CO[CH2:1][NH:2][CH:4]1C=C[CH:3]=C1
bonds: broken C3–H5; formed C1–H5, N2–C4
reaction energy: 5 kJ/mol

reactant: C1=[CH:2]C[CH:3]=C1.N=CO[CH3:1]
product: N=CO[CH2:1][CH:3]1C=C[CH2:2]C1
bonds: broken C1–H4; formed C1–C3, H4–C2
reaction energy: -87 kJ/mol

* * *

reactant: C(=[NH:1])[SH:2].C1=C[CH:4]=[CH:3]C1
product: C1=C[CH:4]([NH:1]C=[S:2])[CH2:3]C1
bonds: broken S2–H5; formed N1–C4, H5–C3
reaction energy: -116 kJ/mol

reactant: C1=[CH:3]C[CH:4]=C1.S[CH:1]=[NH:2]
product: S[C@@H:1]1[NH:2][C@H:4]2C=C[C@@H:3]1C2
bonds: formed C1–C3, N2–C4
reaction energy: -62 kJ/mol

reactant: C1=[CH:2]C[CH:3]=C1.N=C[SH:1]
product: N=C[S:1][CH:2]1C=C[CH2:3]C1
bonds: broken S1–H4; formed S1–C2, H4–C3
reaction energy: -87 kJ/mol

reactant: C(=[NH:1])[SH:2].C1=C[CH:3]=[CH:4]C1
product: C1=C[CH2:3][CH:4]([NH:1]C=[S:2])C1
bonds: broken S2–H5; formed N1–C4, H5–C3
reaction energy: -118 kJ/mol

reactant: C1=[CH:2]C[CH:3]=C1.N=[CH:1]S
product: N=[C:1](S)[CH:3]1C=C[CH2:2]C1
bonds: broken C1–H4; formed C1–C3, H4–C2
reaction energy: -101 kJ/mol

reactant: C1=C[CH:4]=C[CH2:3]1.S[CH:1]=[NH:2]
product: S[CH2:1][NH:2][CH:4]1C=C[CH:3]=C1
bonds: broken C3–H5; formed C1–H5, N2–C4
reaction energy: -33 kJ/mol

* * *

reactant: C1=[CH:3]C[CH:4]=C1.O=C[CH:1]=[NH:2]
product: O=C[C@@H:1]1[NH:2][C@H:3]2C=C[C@@H:4]1C2
bonds: formed C1–C4, N2–C3
reaction energy: -76 kJ/mol

reactant: C1=C[CH:4]=C[CH2:3]1.N=C[CH:1]=[O:2]
product: N=C[CH:1]([OH:2])[CH:4]1C=C[CH:3]=C1
bonds: broken C3–H5; formed C1–C4, O2–H5
reaction energy: -80 kJ/mol

reactant: C1=[CH:2]C[CH:3]=C1.N=C[CH:1]=O
product: N=C[C:1](=O)[CH:3]1C=C[CH2:2]C1
bonds: broken C1–H4; formed C1–C3, H4–C2
reaction energy: -108 kJ/mol

reactant: C1=C[CH:4]=[CH:3]C1.O=[CH:2]C=[NH:1]
product: O=[C:2]=C[NH:1][CH:3]1CC=C[CH2:4]1
bonds: broken C2–H5; formed N1–C3, H5–C4
reaction energy: -25 kJ/mol

reactant: C1=C[CH:4]=C[CH2:3]1.N=C[CH:1]=[O:2]
product: N=C[CH2:1][O:2][CH:4]1C=C[CH:3]=C1
bonds: broken C3–H5; formed C1–H5, O2–C4
reaction energy: 2 kJ/mol

reactant: C1=C[CH:3]=[CH:4]C1.N=[CH:1]C=[O:2]
product: N=[C:1]=C[O:2][CH:4]1CC=C[CH2:3]1
bonds: broken C1–H5; formed O2–C4, H5–C3
reaction energy: 34 kJ/mol